Computed reactant, transition state and product (electronic energies, gas phase; from a machine-learned potential, ±0.6 kcal/mol)

CO/N=C(\F)P(C)C → CON([C]F)P(C)C ([1,2] shift of a group)

Start (Å)
C 1.91 -2.14 -1.63
O 1.26 -0.89 -1.84
N 0.39 -0.69 -0.78
C -0.26 0.40 -0.87
F -0.08 1.24 -1.90
P -1.57 0.90 0.29
C -0.77 2.43 0.92
C -1.21 -0.27 1.65
H 1.19 -2.95 -1.62
H 2.47 -2.13 -0.70
H 2.59 -2.26 -2.47
H -1.40 2.85 1.70
H 0.22 2.24 1.32
H -0.71 3.16 0.11
H -0.15 -0.26 1.91
H -1.81 0.03 2.51
H -1.50 -1.27 1.35

Saddle point (Å), 55.9 kcal/mol above the start
C 0.55 -2.12 -1.99
O 1.05 -0.79 -1.82
N 0.92 -0.46 -0.48
C 1.39 0.70 -0.07
F 1.90 1.46 -1.06
P -0.74 0.39 0.25
C -0.85 2.20 0.58
C -0.57 -0.24 1.95
H -0.51 -2.17 -1.72
H 1.12 -2.82 -1.39
H 0.67 -2.34 -3.05
H -1.89 2.41 0.84
H -0.18 2.51 1.39
H -0.60 2.76 -0.32
H 0.28 0.21 2.46
H -1.50 0.01 2.48
H -0.46 -1.32 1.92

Product (Å), 30.9 kcal/mol from the start
C 0.69 -1.34 -2.21
O 0.66 -0.03 -1.65
N 0.69 -0.12 -0.23
C 1.80 -0.23 0.46
F 2.84 -0.32 -0.38
P -0.95 -0.03 0.40
C -1.17 1.78 0.24
C -0.62 -0.17 2.19
H -0.14 -1.94 -1.82
H 1.64 -1.83 -2.00
H 0.57 -1.20 -3.28
H -2.17 2.04 0.60
H -0.42 2.33 0.81
H -1.10 2.05 -0.81
H 0.14 0.54 2.52
H -1.56 0.03 2.69
H -0.29 -1.18 2.43

Bond lengths, start to saddle to product (Å; atoms in order): C4-P6 1.82, 2.17, 2.76; N3-P6 2.74, 2.00, 1.76